Easiest reactions found, calculated (electronic energies, gas phase; reactants and products apart; from a machine-learned potential, ±0.8 kcal/mol)

CC1=C(N)S1.CNC1(C)CO1
* C/N=C(/C)CO.CC1SC1=N, Ea = 26.2 kcal/mol; reaction energy -35.3 kcal/mol